Isomers, calculated energies in kcal/mol (electronic energies, gas phase; best shapes found; ±0.5 kcal/mol)

| isomer | energy |
|---|---|
| C=C1CCC/C1=C\C | 0 |
| C=C1CCC/C1=C/C | 1 |
| CC1CC2=C1CCC2 | 20 |